Computed activation energies (gas phase, electronic energies; relative to separate molecules)

Start: C=P.FC/C=C\CCl

| product | barrier (kcal/mol) | kind |
|---|---|---|
| CPC(/C=C/Cl)CF | 17 ± 1 | addition |
| CPC(/C=C\F)CCl | 17 ± 1 | addition |
| FCC(/C=C/Cl)CP | 21 ± 1 | addition |
| F/C=C\C(CP)CCl | 23 ± 1 | addition |

Start: C=P.ClC/C=C/CCl

| product | barrier (kcal/mol) | kind |
|---|---|---|
| CPC(/C=C\Cl)CCl | 16 ± 1 | addition |
| PCC(/C=C\Cl)CCl | 22 ± 1 | addition |
| C=PC(CCl)CCCl | 30 ± 1 | addition |
| C=CC(CCl)PCCl | 51 ± 2 |  |

Start: C=P.NC/C=C/CCl

| product | barrier (kcal/mol) | kind |
|---|---|---|
| CPC(/C=C\Cl)CN | 16 ± 1 | addition |
| CPC(/C=C\N)CCl | 16 ± 1 | addition |
| N/C=C/C(CP)CCl | 22 ± 1 | addition |
| NCC(/C=C/Cl)CP | 23 ± 1 | addition |
| C=PC(CN)CCCl | 25 ± 1 | addition |
| C=PC(CCl)CCN | 27 ± 1 | addition |

Start: C=P.OB(O)/C=C/CCl

| product | barrier (kcal/mol) | kind |
|---|---|---|
| C=PC(CCl)CB(O)O | 27 ± 1 | addition |
| CPOB(O)/C=C/CCl | 32 ± 1 | addition |
| C=CC(CPCl)B(O)O | 38 ± 1 |  |

Start: C=P.FC(F)(F)c1ccc(/C=C/CCl)cc1

| product | barrier (kcal/mol) | kind |
|---|---|---|
| FC(F)(F)c1ccc(C(/C=C\Cl)CP)cc1 | 25 ± 1 | addition |
| C=PC(CCCl)c1ccc(C(F)(F)F)cc1 | 30 ± 1 | addition |

Start: C=P.FC(F)/C=C/CCl

| product | barrier (kcal/mol) | kind |
|---|---|---|
| CPC(/C=C\Cl)C(F)F | 16 ± 1 | addition |
| CPC(/C=C/Cl)C(F)F | 21 ± 1 | addition |
| CPC(C=C(F)F)CCl | 21 ± 1 | addition |
| FC(F)=CC(CP)CCl | 26 ± 1 | addition |
| C=CC(CPCl)C(F)F | 37 ± 1 |  |

Start: C=P.ClC/C=C/c1ccccc1

| product | barrier (kcal/mol) | kind |
|---|---|---|
| ClC[C@@H]1C=C2C=CC=C[C@@H]2CP1 | 12 ± 1 | [4+2] cycloaddition |
| ClC[C@@H]1C=C2C=CC=C[C@@H]2PC1 | 16 ± 1 | [4+2] cycloaddition |
| ClC/C=C/C1=C[C@@H]2C=C[C@H]1CP2 | 17 ± 1 | [4+2] cycloaddition |
| C=PC(CCl)Cc1ccccc1 | 27 ± 1 | addition |

Start: C=P.CS(=O)/C=C/CCl

| product | barrier (kcal/mol) | kind |
|---|---|---|
| CPC(/C=C/Cl)S(C)=O | 22 ± 1 | addition |
| C[S+]1[CH-]C(CCl)CPO1 | 28 ± 1 | [4+2] cycloaddition |
| C[S+]1[CH-]C(CCl)PCO1 | 35 ± 1 | [4+2] cycloaddition |
| C=P[O-].C[SH+]/C=C/CCl | 36 ± 1 |  |